Easiest reactions found, calculated (electronic energies, gas phase; products apart)

product, barrier, reaction energy (kJ/mol)

Reactions of CNNC#CC(=O)CN
C=N.N=C=CC(=O)CN	135 ± 3	-85 ± 3
C=N.CNNC=C=C=O	176 ± 3	49 ± 3
CNN=C=C=C(O)CN	196 ± 3	19 ± 3
C/N=[NH+]\[C-]=C\C(=O)CN	262 ± 3	48 ± 3
C/[NH+]=N\C=C=C([O-])CN	266 ± 3	120 ± 9